Calculated barriers (gas phase, electronic energies; relative to separate molecules; from a machine-learned potential, ±0.6 kcal/mol)

reactant: C1=NC([CH:4]=[S:3])C1.ClC1=[CH:1]C[N:2]=N1
product: ClC1=N[N:2]2C[C@@H:1]1[S:3][C@@H:4]2[C@H]1CC=N1
bonds: formed C1–S3, N2–C4
barrier: 10.9 kcal/mol

reactant: C1=NC([CH:4]=[S:3])C1.ClC1=C[CH2:1]N=[N:2]1
product: Clc1c[cH:1]n[n:2]1[C@H:4]([C@H]1CC=N1)[SH:3]
bonds: broken C1–H5; formed N2–C4, H5–S3
barrier: 18.7 kcal/mol

reactant: ClC1=[CH:1]C[N:2]=N1.S=CC1C[CH:3]=[N:4]1
product: S=C[C@H]1C[C@@H:3]2[N:2]3C[C@@H:1](C(Cl)=N3)[N:4]12
bonds: formed C1–N4, N2–C3
barrier: 24.5 kcal/mol

reactant: C1=N[CH:4](C=[S:3])C1.Cl[C:1]1=[CH:2]CN=N1
product: Cl[C@H:1]1N=NC[C@@H:2]1[S:3]/C=[C:4]1\CC=N1
bonds: broken C4–H5; formed C1–H5, C2–S3
barrier: 26.4 kcal/mol

* * *

reactant: N[C@@H:1]([OH:2])[O:3][C@H:4](CC[SiH3])[OH:5]
product: N[CH:1]=[O:3].[OH2:2].[SiH3]CC[CH:4]=[O:5]
bonds: broken C1–O2, O3–C4, O5–H6; formed O2–H6
barrier: 30.4 kcal/mol

reactant: O[C@@H](CC[SiH3])O[C@@H:2]([NH2:1])[OH:3]
product: OC(CC[SiH3])O[CH:2]=[O:3].[NH3:1]
bonds: broken N1–C2, O3–H4; formed N1–H4
barrier: 36.3 kcal/mol

reactant: N[C@H:1]([OH:2])[O:3][C@H](O)CC[SiH3]
product: N[CH:1]=[O:2].OC(CC[SiH3])[OH:3]
bonds: broken C1–O3, O2–H4; formed O3–H4
barrier: 39.2 kcal/mol

reactant: O[C@H](CC[SiH3])[O:3][C@@H:2](O)[NH2:1]
product: OC(CC[SiH3])[OH:3].O[CH:2]=[NH:1]
bonds: broken N1–H4, C2–O3; formed O3–H4
barrier: 47.7 kcal/mol

reactant: N[C@@H](O)[O:1][C@H:2](CC[SiH3])[OH:3]
product: NC(O)[OH:1].[SiH3]CC[CH:2]=[O:3]
bonds: broken O1–C2, O3–H4; formed O1–H4
barrier: 48.5 kcal/mol

reactant: O[C@H](CC[SiH3])O[C@H:2]([NH2:1])[OH:3]
product: OC(CC[SiH3])O[CH:2]=[NH:1].[OH2:3]
bonds: broken N1–H4, C2–O3; formed O3–H4
barrier: 56.1 kcal/mol

* * *

reactant: CC[C@@H]1[CH2:1][C@:2](C(C)C)([OH:3])[C:4]1=[O:5]
product: CC[C@@H]1[CH2:1][C@:4]1([C:2](C(C)C)=[O:3])[OH:5]
bonds: broken C1–C2, O3–H6; formed C1–C4, O5–H6
barrier: 33.6 kcal/mol

* * *

reactant: C[C@@H](Br)[C@@H:1]([Br:2])[CH2:3]N
product: CC(Br)/[CH:1]=[CH:3]/N.[BrH:2]
bonds: broken C1–Br2, C3–H4; formed Br2–H4
barrier: 53.1 kcal/mol

reactant: NC[C@H](Br)[C@@H:2]([CH3:1])[Br:3]
product: NCC(Br)[CH:2]=[CH2:1].[BrH:3]
bonds: broken C1–H4, C2–Br3; formed Br3–H4
barrier: 53.9 kcal/mol

reactant: C[C@@H:1](Br)[C@H:2](CN)[Br:3]
product: C/[C:1](Br)=[CH:2]/CN.[BrH:3]
bonds: broken C1–H4, C2–Br3; formed Br3–H4
barrier: 56.1 kcal/mol

reactant: C[C@@H:1]([Br:2])[C@@H:3](Br)CN
product: C/[CH:1]=[C:3](\Br)CN.[BrH:2]
bonds: broken C1–Br2, C3–H4; formed Br2–H4
barrier: 56.6 kcal/mol

reactant: C[C@@H](Br)[C@@H:1](Br)[CH2:2][NH2:3]
product: CC(Br)[CH2:1]Br.[CH2:2]=[NH:3]
bonds: broken C1–C2, N3–H4; formed C1–H4
barrier: 106.7 kcal/mol